Calculated relative energies of isomers, kcal/mol (gas phase, no zero-point energy; best shapes found; from a machine-learned potential, ±0.6 kcal/mol)

[O-]C(O)c1cccs1  0.0
[O-]OCc1cccs1  69.1
OOCc1[c-]ccs1  83.6